Lowest calculated barriers found (gas phase, electronic energies; products apart; closed-shell steps only; machine-learned potential)

Start: COC(O)/N=N\S
→ CO[C]O.N#N.S: activation energy 45 ± 2 kJ/mol, ΔE = -75 ± 2 kJ/mol
→ CO/C=N\N=S.O: activation energy 143 ± 2 kJ/mol, ΔE = 90 ± 2 kJ/mol
→ CO.O/C=N\N=S: activation energy 152 ± 2 kJ/mol, ΔE = 76 ± 2 kJ/mol
→ CO/C=N/N=S.O: activation energy 156 ± 2 kJ/mol, ΔE = 59 ± 2 kJ/mol
→ C=O.O/C=N/NS: activation energy 221 ± 2 kJ/mol, ΔE = 63 ± 2 kJ/mol
Start: CC#CCOOC
→ CC#CC=O.CO: activation energy 170 ± 8 kJ/mol, ΔE = -205 ± 1 kJ/mol